Calculated reactions, lowest barriers found (electronic energies, gas phase; reactants and products apart; closed-shell steps only)

reactant: CC#C/C(O)=C(\C)CC
product: C/C=C1/O/C1=C(/C)CC
barrier: 73 ± 1 kcal/mol
reaction energy: 20 ± 1 kcal/mol

reactant: CC#C/C(O)=C(\C)CC
product: C=C=C=C=C(C)CC.O
barrier: 82 ± 1 kcal/mol
reaction energy: 34 ± 1 kcal/mol

reactant: CC#C/C(O)=C(\C)CC
product: CC=C=C(O)C1(C)CC1
barrier: 83 ± 1 kcal/mol
reaction energy: 11 ± 1 kcal/mol

* * *

reactant: C/C(=N\N)OC(C)O
product: CC(=O)NN.CC=O
barrier: 17 ± 1 kcal/mol
reaction energy: 3 ± 1 kcal/mol

reactant: C/C(=N\N)OC(C)O
product: C/C(O)=N\N.CC=O
barrier: 52 ± 1 kcal/mol
reaction energy: 14 ± 1 kcal/mol

reactant: C/C(=N\N)OC(C)O
product: C=CO/C(C)=N/N.O
barrier: 77 ± 1 kcal/mol
reaction energy: 25 ± 1 kcal/mol

* * *

reactant: C=C(C)C1CO1.C=COC
product: C=C(CCCOC)C1CO1
barrier: 36 ± 2 kcal/mol
reaction energy: -20 ± 1 kcal/mol

reactant: C=C(C)C1CO1.C=COC
product: C=C(C[C@@H](C)OC)[C@@H]1CO1
barrier: 39 ± 1 kcal/mol
reaction energy: -22 ± 1 kcal/mol

reactant: C=C(C)C1CO1.C=COC
product: COC1CCC(C)=CCO1
barrier: 45 ± 1 kcal/mol
reaction energy: -50 ± 1 kcal/mol

reactant: C=C(C)C1CO1.C=COC
product: COC(C)C/C(C)=C1\CO1
barrier: 46 ± 1 kcal/mol
reaction energy: -15 ± 1 kcal/mol

reactant: C=C(C)C1CO1.C=COC
product: COC(C)C/C(C)=C1/CO1
barrier: 46 ± 1 kcal/mol
reaction energy: -15 ± 1 kcal/mol

reactant: C=C(C)C1CO1.C=COC
product: C=C(C)[C@@H]1CC[C@@H](OC)O1
barrier: 58 ± 1 kcal/mol
reaction energy: -52 ± 1 kcal/mol

reactant: C=C(C)C1CO1.C=COC
product: COC1CCOC=C(C)C1
barrier: 60 ± 1 kcal/mol
reaction energy: -44 ± 1 kcal/mol

* * *

reactant: C1CO1.C=[O+][O-]
product: OOC[O+]1[CH-]C1
barrier: 12 ± 1 kcal/mol
reaction energy: 10 ± 1 kcal/mol

reactant: C1CO1.C=[O+][O-]
product: OOCC1CO1
barrier: 22 ± 1 kcal/mol
reaction energy: -57 ± 1 kcal/mol

reactant: C1CO1.C=[O+][O-]
product: C=O.OC1CO1
barrier: 22 ± 1 kcal/mol
reaction energy: -97 ± 1 kcal/mol

reactant: C1CO1.C=[O+][O-]
product: C1COOCO1
barrier: 23 ± 1 kcal/mol
reaction energy: -76 ± 1 kcal/mol

reactant: C1CO1.C=[O+][O-]
product: C1OCO1.C=O
barrier: 23 ± 1 kcal/mol
reaction energy: -88 ± 1 kcal/mol

reactant: C1CO1.C=[O+][O-]
product: COOCC=O
barrier: 35 ± 2 kcal/mol
reaction energy: -68 ± 1 kcal/mol

* * *

reactant: C=C=C=C(OSBr)C(=O)F
product: C=C(C#CC(=O)F)S(=O)Br
barrier: 18 ± 1 kcal/mol
reaction energy: -13 ± 1 kcal/mol

* * *

reactant: C=CC1CO1.C=CO
product: C[C@@H](CC=O)[C@@H]1CO1
barrier: 27 ± 1 kcal/mol
reaction energy: -32 ± 1 kcal/mol

reactant: C=CC1CO1.C=CO
product: C[C@@H](CC=O)[C@H]1CO1
barrier: 28 ± 1 kcal/mol
reaction energy: -34 ± 1 kcal/mol

reactant: C=CC1CO1.C=CO
product: O=CCCCC1CO1
barrier: 28 ± 1 kcal/mol
reaction energy: -33 ± 1 kcal/mol

reactant: C=CC1CO1.C=CO
product: CC(O)C/C=C1/CO1
barrier: 46 ± 1 kcal/mol
reaction energy: -18 ± 1 kcal/mol

reactant: C=CC1CO1.C=CO
product: C=CC(O)CCC=O
barrier: 46 ± 1 kcal/mol
reaction energy: -44 ± 1 kcal/mol

reactant: C=CC1CO1.C=CO
product: CC(O)C/C=C1\CO1
barrier: 47 ± 1 kcal/mol
reaction energy: -17 ± 1 kcal/mol

reactant: C=CC1CO1.C=CO
product: C=CO[C@@H](C)[C@H]1CO1
barrier: 51 ± 1 kcal/mol
reaction energy: -17 ± 1 kcal/mol